Lowest calculated barriers found (gas phase, electronic energies; products apart)

CNOC1=CCSC(SC)O1
→ C=N.CSC1OC(=O)CCS1: barrier 102 ± 3 kJ/mol   reaction energy -152 ± 3 kJ/mol
COC(=S)N1N/C1=N\O
→ COc1nc(=N)n(O)s1: barrier 70 ± 9 kJ/mol   reaction energy -216 ± 3 kJ/mol  ([3,3] sigmatropic shift)
→ COC(=S)N1C(=N)N1O: barrier 101 ± 9 kJ/mol   reaction energy -27 ± 3 kJ/mol  ([1,3] shift of a group)
→ CO/C(S)=N/N=C=NO: barrier 145 ± 3 kJ/mol   reaction energy -56 ± 3 kJ/mol